[1,3] hydrogen shift: 15 computed examples (electronic energies, gas phase; closed-shell steps only; ±0.03 eV)

reaction energy, barrier in eV
CN(C)COC(=N)CF | CN(C)CO/C(N)=C\F | 0.81 | 3.24
C=CO/C(O)=C/C(=C)N | C=CO/C(O)=C/C(C)=N | -0.02 | 2.53
CC1C=C(N)CCCN1 | CC1[C-]=C([NH3+])CCCN1 | 3.01 | 3.24
CC(=O)CC(=N)OCS | C=C(O)CC(=N)OCS | 0.58 | 3.15
COC(=N)CC(C)=O | COC(=N)/C=C(/C)O | -0.07 | 2.89
N=C(C[SiH3])OCB(O)O | N/C(=C\[SiH3])OCB(O)O | 0.53 | 2.92
CC(=N)OCCF | C=C(N)OCCF | 0.56 | 3.17
COC(=O)CC(=N)OCCl | CO/C(O)=C/C(=N)OCCl | 0.67 | 3.05
CN(C)CC(=N)OC[SiH3] | CN(C)/C=C(/N)OC[SiH3] | 0.73 | 3.16
CC(=O)NCC(=N)OCOC(F)(F)F | C=C(O)NCC(=N)OCOC(F)(F)F | 1.09 | 3.24
C=C(NCC)C(C)OCCl | CC/N=C(/C)C(C)OCCl | 0.00 | 2.94
N=CC(=C=C(F)C(O)=S)ON | N=CC(=C=C(F)C(=O)S)ON | -0.04 | 1.51
C=NCC/C(C=N)=N\C | C=NCCC(=C=N)NC | 0.80 | 2.72
C/C(N)=C(\O)CCS | CC(N)C(=O)CCS | -0.40 | 2.78
N=C(CC(N)=O)OCC(F)F | N=C(O)CC(=N)OCC(F)F | 0.58 | 2.10